Calculated reactions, lowest barriers found (gas phase, electronic energies; products apart; closed-shell steps only)

{"reactant": "COC(CF)(CCCO)OC", "reactions_kj_mol": [{"product": "COCCCC(O)(CF)OC", "reaction_energy": -12, "barrier": 319, "error": 3}, {"product": "COC1(CCCO)CCO1.F", "reaction_energy": 34, "barrier": 393, "error": 3, "type": "loss of hydrogen fluoride"}, {"product": "C=O.CCC(CF)(OC)OC", "reaction_energy": 98, "barrier": 408, "error": 3, "type": "loss of formaldehyde"}]}

{"reactant": "CN1CC[C@H]2C[C@]21Br", "reactions_kj_mol": [{"product": "C=C1C(Br)CCN1C", "reaction_energy": -76, "barrier": 150, "error": 9}, {"product": "CC1CC=[N+](C)[C-]1Br", "reaction_energy": 54, "barrier": 243, "error": 2}, {"product": "C[NH+]1C[CH-]C2CC21Br", "reaction_energy": 308, "barrier": 328, "error": 2, "type": "hydrogen shift"}]}

{"reactant": "COC(CP(C)C)(OC)N(C)C", "reactions_kj_mol": [{"product": "CCP(C)CC(O)(OC)N(C)C", "reaction_energy": -48, "barrier": 444, "error": 4}]}